Easiest reactions found, calculated (gas phase, electronic energies; products apart; machine-learned potential, ±1.8 kJ/mol)

# CC(C=N)C=N

| product | barrier (kJ/mol) | reaction energy (kJ/mol) |
|---|---|---|
| C#N.C/C=C/N | 141 | 44 |
| C/C(C=N)=C/N | 255 | -36 |
| C[C@@H]1C=N[C@@H]1N | 332 | 42 |
| C#N.CCC=N | 415 | 35 |